Lowest calculated barriers found (gas phase, electronic energies; products apart; closed-shell steps only; from a machine-learned potential)

CC#CNC(=O)NO

| product | barrier (eV) | reaction energy (eV) | kind |
|---|---|---|---|
| CC#C/N=C(\[O-])[NH2+]O | 1.88 ± 0.02 | 0.78 ± 0.02 | [1,3] hydrogen shift |
| CC=C=[NH+]/C([O-])=N/O | 2.07 ± 0.02 | 1.08 ± 0.02 | [1,5] hydrogen shift |
| CC#CN.O=C=NO | 2.20 ± 0.03 | 1.33 ± 0.02 |  |
| CC#C[NH2+]/C([O-])=N/O | 2.21 ± 0.02 | 1.57 ± 0.02 | [1,3] hydrogen shift |
| CC=C=NC(=O)NO | 3.07 ± 0.02 | -0.34 ± 0.02 |  |

* * *

C#CC1=NC(S)(Br)C(=N)C1

| product | barrier (eV) | reaction energy (eV) | kind |
|---|---|---|---|
| Br.C#CC1=CC(=N)C(S)=N1 | 1.29 ± 0.03 | 0.46 ± 0.03 | loss of hydrogen bromide |
| C#CC1=[NH+]C([S-])(Br)C(=N)C1 | 1.38 ± 0.03 | 0.62 ± 0.03 | [1,3] hydrogen shift |
| Br.C#CC1=NC(=S)C(=N)C1 | 1.57 ± 0.09 | 0.57 ± 0.03 | loss of hydrogen bromide |
| N=C1CC(=C=CBr)N=C1S | 1.85 ± 0.03 | -0.33 ± 0.03 | [1,5] shift of a group |

* * *

CC(C)NC(=O)NC(N)=O

| product | barrier (eV) | reaction energy (eV) | kind |
|---|---|---|---|
| CC(C)N=C=O.N=C(N)O | 1.70 ± 0.03 | 1.68 ± 0.03 |  |
| CC(C)N/C(O)=N\C(N)=O | 1.72 ± 0.03 | 0.45 ± 0.03 | [1,3] hydrogen shift |
| CC(C)NC(=O)/N=C(\N)O | 1.74 ± 0.03 | 0.42 ± 0.03 | [1,3] hydrogen shift |
| CC(C)NC(=O)N=C=O.N | 2.49 ± 0.03 | 1.14 ± 0.03 | loss of ammonia |
| CC(C)NC(=O)NC(=N)O | 2.55 ± 0.03 | 0.77 ± 0.03 | [1,3] hydrogen shift |

* * *

COc1ccc(NC(=O)Nc2ccc(F)cc2)cc1

| product | barrier (eV) | reaction energy (eV) | kind |
|---|---|---|---|
| COc1ccc(/N=C(/O)Nc2ccc(F)cc2)cc1 | 2.02 ± 0.06 | 0.61 ± 0.06 | [1,3] hydrogen shift |
| COC1=CC/C(=N/C(=O)Nc2ccc(F)cc2)C=C1 | 3.51 ± 0.06 | 1.13 ± 0.06 | hydrogen shift |